Computed reactions, easiest found (electronic energies, gas phase; reactants and products apart)

**CCCC(=O)C(=O)NC**

| product | barrier (kcal/mol) | reaction energy (kcal/mol) | kind |
|---|---|---|---|
| CCCC(=O)/C(O)=N\C | 53.5 ± 0.6 | 18.5 ± 0.6 | [1,3] hydrogen shift |
| C=CC.CNC(=O)C=O | 70.4 ± 0.6 | 31.6 ± 0.6 | loss of propene |
| CCC[C]O.CN=C=O | 71.1 ± 0.6 | 75.0 ± 0.6 |  |
| CC/C=C(\O)C(=O)NC | 89.7 ± 0.7 | 6.4 ± 0.6 |  |

**C=C1C2=C(C2)N1O**

| product | barrier (kcal/mol) | reaction energy (kcal/mol) | kind |
|---|---|---|---|
| C=C1[C]N(O)C1=C | 2.6 ± 0.6 | -47.1 ± 0.6 | ring opening |
| C=C=C1C/C1=N/O | 19.1 ± 0.6 | -54.2 ± 0.7 | ring opening |
| C=C=C1C/C1=N\O | 26.8 ± 0.5 | -54.1 ± 0.6 | ring opening |

**CN1CC(=O)S1.O=C=C=NCS**

| product | barrier (kcal/mol) | reaction energy (kcal/mol) | kind |
|---|---|---|---|
| CN1CC(=O)/C(=N\CS)C(=O)S1 | 9.8 ± 0.8 | -61.6 ± 0.8 |  |

**CO[C@@H]1ON[C@H]1S**

| product | barrier (kcal/mol) | reaction energy (kcal/mol) | kind |
|---|---|---|---|
| COC(C=S)ON | 32.1 ± 0.5 | -1.4 ± 0.5 |  |
| COC=O.N=CS | 41.3 ± 2.1 | -49.0 ± 0.5 | retro-[2+2] cycloaddition |
| COC1C=NO1.S | 57.3 ± 0.6 | 14.4 ± 0.5 | loss of hydrogen sulfide |